Loss of methylamine: 7 computed examples (gas phase, electronic energies; products apart; closed-shell steps only; ±0.6 kcal/mol)

reaction energy in kcal/mol
CNC(N)(O)CF | CN.NC(=O)CF | -0.9
CC#COC(C)(O)NC | CC#COC(C)=O.CN | 5.8
CCC(F)SCN | CCC(F)=S.CN | 17.2
CCCOC(C)SNC | CCCOC(C)=S.CN | -3.6
CCNC(CN)CO | CC/N=C/CO.CN | 16.6
CCO[C@@H](C)O[C@@]([SiH3])(S)CN | CCOC(C)OC([SiH3])=S.CN | 13.8
CC(N)(CN)CN | CC(=N)CN.CN | 19.2